Computed reactions, easiest found (gas phase, no zero-point energy; reactants and products apart; closed-shell steps only; from a machine-learned potential)

C[Si]1(O)CC1=O.OCC1C=CC1
→ C[Si@@]1(O)C[C@]1(O)[C@@H]1C=C[C@H]1CO: barrier 27 ± 1 kcal/mol, ΔE = -26 ± 1 kcal/mol
→ C[Si@@]1(O[C@H]2CC[C@@H]2CO)CC1=O: barrier 41 ± 1 kcal/mol, ΔE = -24 ± 1 kcal/mol
→ C[Si@@]1(O[C@H]2C[C@@H](CO)C2)CC1=O: barrier 46 ± 1 kcal/mol, ΔE = -22 ± 1 kcal/mol


OC1NC=C1P.SC1N=CCS1
→ O[C@@H]1N=C[C@]1(P)[C@@H]1CS[C@@H](S)N1: barrier 25 ± 1 kcal/mol, ΔE = -25 ± 1 kcal/mol
→ O[C@@H]1NC[C@@]1(P)[C@H]1CSC(S)=N1: barrier 28 ± 1 kcal/mol, ΔE = -39 ± 1 kcal/mol
→ O[C@@H]1N[C@@H](N2CCS[C@@H]2S)C1=P: barrier 32 ± 1 kcal/mol, ΔE = -18 ± 1 kcal/mol
→ O[C@@H]1N=C[C@@]1(P)[C@H]1CS[C@@H](S)N1: barrier 34 ± 1 kcal/mol, ΔE = -22 ± 1 kcal/mol
→ OC1=C(P)[C@@H]([C@@H]2CS[C@@H](S)N2)N1: barrier 43 ± 1 kcal/mol, ΔE = -26 ± 1 kcal/mol
→ O[C@@H]1NC=C1P[C@@H]1CS[C@H](S)N1: barrier 59 ± 1 kcal/mol, ΔE = -22 ± 1 kcal/mol


COC(C)(NC(O)F)OC
→ COC(C)(NC=O)OC.F: barrier 25 ± 1 kcal/mol, ΔE = 0 ± 1 kcal/mol
→ COC(C)(/N=C\O)OC.F: barrier 38 ± 1 kcal/mol, ΔE = 8 ± 1 kcal/mol
→ COC(C)(N)OC.O=CF: barrier 43 ± 1 kcal/mol, ΔE = 7 ± 1 kcal/mol
→ CO.CO/C(C)=N\C(O)F: barrier 53 ± 1 kcal/mol, ΔE = 12 ± 1 kcal/mol
→ COC(C)(/N=C/F)OC.O: barrier 60 ± 1 kcal/mol, ΔE = 16 ± 1 kcal/mol
→ COC(C)(/N=C\F)OC.O: barrier 61 ± 1 kcal/mol, ΔE = 16 ± 1 kcal/mol


CCC(C)(NF)N(C)N
→ C=C(CC)N(C)N.NF: barrier 57 ± 1 kcal/mol, ΔE = 22 ± 1 kcal/mol
→ CCC(=N)N(C)N.CF: barrier 83 ± 1 kcal/mol, ΔE = -32 ± 1 kcal/mol
→ C.CC/C(=N/F)N(C)N: barrier 90 ± 1 kcal/mol, ΔE = 6 ± 1 kcal/mol
→ C/C(=N/F)N(C)N.CC: barrier 97 ± 1 kcal/mol, ΔE = 8 ± 1 kcal/mol


CNC1(C)[C@@H](C)[C@@H]1C
→ C=CC(C)(CC)NC: barrier 81 ± 2 kcal/mol, ΔE = -3 ± 1 kcal/mol
→ C.CN=C1[C@@H](C)[C@@H]1C: barrier 94 ± 2 kcal/mol, ΔE = 25 ± 1 kcal/mol


C[C@@H]1[C@H](C)NN[C@@H]1C
→ C/C=N/NC(C)CC: barrier 106 ± 1 kcal/mol, ΔE = 5 ± 1 kcal/mol
→ C/C=N\NC(C)CC: barrier 107 ± 1 kcal/mol, ΔE = 5 ± 1 kcal/mol


CC1(S)CC1=C=O
→ CC(=S)CC=C=O: barrier 33 ± 1 kcal/mol, ΔE = -19 ± 1 kcal/mol
→ CC(=S)CC#CO: barrier 38 ± 1 kcal/mol, ΔE = 11 ± 1 kcal/mol
→ C/C(S)=C1/CC1=O: barrier 50 ± 1 kcal/mol, ΔE = 6 ± 1 kcal/mol
→ CC1=C(C(=O)S)C1: barrier 55 ± 1 kcal/mol, ΔE = 2 ± 1 kcal/mol


C=NN1[C@@H](F)CC[C@]1(O)CBr
→ C=[NH+][N-]C(F)CCC(=O)CBr: barrier 37 ± 1 kcal/mol, ΔE = 26 ± 1 kcal/mol
→ C=NNC(F)CCC(=O)CBr: barrier 47 ± 1 kcal/mol, ΔE = 10 ± 1 kcal/mol
→ C/N=N\C(F)CCC(=O)CBr: barrier 60 ± 1 kcal/mol, ΔE = 21 ± 1 kcal/mol
→ F[C@H]1CC[C@@]2(CBr)OCNN12: barrier 72 ± 1 kcal/mol, ΔE = -3 ± 1 kcal/mol
→ C=NN1C(=O)CCC1F.CBr: barrier 86 ± 1 kcal/mol, ΔE = 2 ± 1 kcal/mol